[4+2] cycloaddition, calculated (electronic energies, gas phase; relative to separate molecules; closed-shell steps only; machine-learned potential, ±0.8 kcal/mol)

reaction energy, barrier in kcal/mol
C=C/C=C/CC#N.C=P>>N#CCC1C=CCPC1  -46  11
C/C=C/c1ccc(Cl)cc1.C=P>>C/C=C/C1=C[C@@H]2PC[C@H]1C=C2Cl  -10  18
C1=CCC=C1.C=C/C=C\C>>C=C[C@@H]1[C@H](C)[C@H]2C=C[C@@H]1C2  -23  21
C=C/C=C/C.C=CC=C>>C=C[C@@H]1CCC=C[C@@H]1C  -38  21
C=C/C=C/C(=O)O.C=CC=C>>C=C[C@@H]1CC=CC[C@H]1C(=O)O  -38  22
C=C/C=C/Cl.C=C/C=C/OC>>CO/C=C/[C@@H]1CCC=C[C@H]1Cl  -41  22
C=C(C)C(=C)C.C=CC(=C)C>>C=C(C)C1CCC(C)=C(C)C1  -39  24
C/C=C/S(C)=O.C=CC=C>>CC1CC=CCC1S(C)=O  -44  24
C=C/C=C\CC(C)=O.c1ccncc1>>CC(=O)C/C=C\[C@@H]1C[C@H]2C=C[C@@H]1C=N2  -2  28
C=C/C=C/CC#N.C=CC(=C)OC>>C=C[C@@]1(OC)CCC=C[C@H]1CC#N  -34  28
C=C(C)C=O.C=C/C=C/OC>>C=C[C@@H]1OC=C(C)C[C@H]1OC  -20  30
C/C=C/COC.c1cc[nH]c1>>COC[C@@H]1[C@@H](C)[C@H]2C=C[C@@H]1N2  -5  30
C=C/C=C\Br.C=CC(=C)OC>>C=C[C@@]1(OC)CC=C[C@H](Br)C1  -37  32
C=C(C)S.c1ccncc1>>C[C@@]1(S)C[C@H]2C=C[C@@H]1C=N2  -3  32
C=C/C=C\SC.c1c[nH]cn1>>CS/C=C\[C@@H]1C[C@@H]2C=N[C@H]1N2  -2  32
C#CC(=C)C.c1ccncc1>>C=C(C)C1=C[C@@H]2C=C[C@H]1C=N2  -15  34
C=C/C=C/c1cccs1.Nc1ccccc1>>NC1=C[C@@H]2[C@@H](c3cccs3)C=CC[C@@H]2C=C1  -4  35
C=CC=C.Nc1ccccc1>>C=C[C@@H]1C[C@@H]2C=C[C@H]1C(N)=C2  5  36
C=C/C=C\F.c1ccncc1>>F[C@@H]1C=CC[C@H]2C=CC=N[C@@H]12  -13  38
C=C/C=C/c1cccs1.O=CO>>O[C@@H]1OCC=C[C@H]1c1cccs1  -4  40
C=C(F)C(=C)Br.O=C=NC(=O)S>>C=C(F)C1(Br)COC(S)=NC1=O  -7  41
C#CC(=C)C.c1ccncc1>>CC1=C=C[C@@H]2C=NC=C[C@@H]2C1  15  43
C#CC(=C)C.c1ccncc1>>C=C(C)C1=CC2C=CN1C=C2  6  45
C/C=C/C#N.C=CC=C>>C=C[C@@H]1CN=C=C[C@H]1C  21  46
C=C(C)C#N.Oc1ccccc1>>CC1=C=N[C@@H]2C=CC(O)=C[C@@H]2C1  50  58